Computed activation energies (gas phase, electronic energies)

reaction, barrier (kcal/mol)
CC(O)(F)C(=O)F>>CC(=O)F.F.[C-]#[O+],40.9 ± 0.5
CC(O)(F)C(=O)F>>CC(=O)C(=O)F.F,47.9 ± 0.5
CC(O)(F)C(=O)F>>C[C@]1(F)O[C@]1(O)F,53.6 ± 0.5
CC(O)(F)C(=O)F>>C=C(O)C(=O)F.F,56.3 ± 0.5
NCON1COCC1=O>>NCOC1=[N+]([O-])COC1,39.6 ± 0.6
NCON1COCC1=O>>NC=O.OC1=NCOC1,45.4 ± 0.6
NCON1COCC1=O>>OC12COCN1OCN2,49.9 ± 0.7
NCON1COCC1=O>>NCO.O=C1COC=N1,60.8 ± 2.1
NCON1COCC1=O>>NCO/N=C/OCC=O,79.8 ± 0.6
NCON1COCC1=O>>NOCN1COCC1=O,80.7 ± 0.7
NCON1COCC1=O>>NCON1COC=C1O,84.6 ± 0.6